Partners for NC1=CC(=O)OC1=O: lowest calculated barriers found (gas phase, no zero-point energy; relative to separate molecules; products in contact; ±0.9 kcal/mol)

ozone: N[C@@]12OOO[C@@H]1C(=O)OC2=O, barrier 6.2 kcal/mol, ΔE -40.8 kcal/mol
N,N-dimethylvinylamine: CC=[N+](C)C.N=C1C=C([O-])OC1=O, barrier 19.5 kcal/mol, ΔE 14.9 kcal/mol
phenol: N[C@@]12C(=O)OC(=O)[C@@H]1[C@]1(O)C=C[C@H]2C=C1, barrier 34.6 kcal/mol, ΔE 10.3 kcal/mol
dimethylborane: CB(C)OC1OC(=O)C=C1N, barrier 7.2 kcal/mol, ΔE -43.5 kcal/mol
furan: N[C@@]12C(=O)OC(=O)[C@@H]1[C@@H]1C=C[C@H]2O1, barrier 25.5 kcal/mol, ΔE -0.8 kcal/mol